Calculated reaction path (gas phase, electronic energies; from a machine-learned potential, ±2 kJ/mol)

CC1=C2OC(C1)OP2 → C[C@]12[C]O[C@H](C1)OP2 ([1,2] shift of a group)

15
reactant, positions in Å
C -0.66 -0.86 1.76
C -0.55 0.03 0.58
C 0.29 1.10 0.45
O 0.11 1.61 -0.88
C 0.17 0.39 -1.55
C -0.97 -0.37 -0.83
O 1.45 -0.20 -1.21
P 1.97 0.38 0.29
H -0.35 -1.88 1.50
H -0.04 -0.50 2.58
H -1.69 -0.91 2.11
H 0.11 0.50 -2.62
H -1.94 0.01 -1.16
H -0.95 -1.45 -0.94
H 2.59 1.58 -0.15

15
transition state, 54 kJ/mol above the reactant
C -0.62 -0.71 1.81
C -0.36 0.00 0.52
C 0.14 1.30 0.42
O 0.07 1.63 -0.96
C 0.12 0.39 -1.63
C -0.83 -0.48 -0.83
O 1.43 -0.15 -1.42
P 1.83 0.03 0.18
H -0.30 -1.75 1.76
H -0.10 -0.21 2.63
H -1.69 -0.68 2.01
H -0.04 0.53 -2.70
H -1.87 -0.21 -1.00
H -0.68 -1.55 -0.99
H 2.43 1.30 0.11

15
product, -13 kJ/mol relative to the reactant
C -0.57 -0.55 1.82
C -0.08 -0.04 0.49
C -0.04 1.45 0.29
O -0.02 1.63 -1.02
C 0.11 0.35 -1.70
C -0.71 -0.55 -0.82
O 1.46 -0.05 -1.53
P 1.75 -0.32 0.09
H -0.37 -1.62 1.93
H -0.07 -0.02 2.63
H -1.64 -0.38 1.92
H -0.10 0.47 -2.75
H -1.77 -0.32 -0.86
H -0.54 -1.61 -1.04
H 2.13 1.00 0.48

Changing bonds at start, saddle and product (Å; atoms numbered as listed): C3-P8 1.84, 2.13, 2.52; C2-P8 2.56, 2.22, 1.89